Calculated reactions (gas phase, electronic energies; relative to separate molecules; closed-shell steps only)

reaction, barrier (kcal/mol)
C=C(CO)P(C)C(C)=O>>C=C1COC(C)(O)P1C,39.1 ± 0.7
C=C(CO)P(C)C(C)=O>>C/P=C(/C)CO.C=C=O,59.0 ± 0.6
C=C(CO)P(C)C(C)=O>>C#CCO.C/P=C(\C)O,70.7 ± 0.6
C=C(CO)P(C)C(C)=O>>C=C(O)P(C)C(=C)CO,70.7 ± 0.6
C=C(CO)P(C)C(C)=O>>CC1OC/C(=C/O)P1C,75.8 ± 0.7
C=C(CO)P(C)C(C)=O>>C=C1OCC(CO)P1C,78.2 ± 2.1
CC(C)[C@@H]1CC[C@](O)(F)CN1>>CC(C)C1CCC(=O)CN1.F,47.3 ± 0.8
CC(C)[C@@H]1CC[C@](O)(F)CN1>>C=N[C@@H](CC[C@H](O)F)C(C)C,118.9 ± 0.8
CC1C=CN=N1.COC(=N)O>>CC1C=CN=N1.COC(N)=O,18.4 ± 0.8
CC1C=CN=N1.COC(=N)O>>COC(=O)N[C@@H]1C[C@@H](C)N=N1,30.8 ± 0.8
CC1C=CN=N1.COC(=N)O>>CO[C@@]1(O)N[C@@H]2C=NN1[C@H]2C,38.1 ± 0.8
CC1C=CN=N1.COC(=N)O>>C[C@@H]1C[C@@H](COC(=N)O)N=N1,60.8 ± 2.2
C=C(C)CCNCC>>C=C.C=C(C)CCN,70.8 ± 0.6
C=C(C)CCNCC>>CCN1CCC1(C)C,72.8 ± 0.6
C=C(C)CCNCC>>C=C(C)C.C=NCC,74.4 ± 2.1
C=C(C)CCNCC>>C.C=NCCC(=C)C,87.6 ± 2.1
C=C(C)CCNCC>>C.C#CCCNCC,120.9 ± 0.6